Easiest reactions found, calculated (electronic energies, gas phase; products apart; machine-learned potential)

reaction, reaction energy, barrier (kJ/mol)
C=CC(N)(N=C=O)C1CC1 >> C=CC(=N)C1CC1.N=C=O  +44 ± 3  131 ± 3
C=CC(N)(N=C=O)C1CC1 >> C=C=C(N)C1CC1.N#CO  +225 ± 3  194 ± 3
C=CC(N)(N=C=O)C1CC1 >> NC1CC(=O)N=C1C1CC1  -49 ± 3  245 ± 3
C=CC(N)(N=C=O)C1CC1 >> C/C=C(/N)N=C=O.C1=CC1  +197 ± 3  305 ± 3
C=CC(N)(N=C=O)C1CC1 >> NC1=NC(=O)CC1C1CC1  -105 ± 3  310 ± 3
C=CC(N)(N=C=O)C1CC1 >> NC1(C2CC2)C=CC(O)=N1  -18 ± 3  339 ± 3
C=CC(N)(N=C=O)C1CC1 >> C1=CC1.C=C/C(N)=N/C=O  +206 ± 3  345 ± 3
C=CC(N)(N=C=O)C1CC1 >> C[C@@H]1N[C@]1(N=C=O)C1CC1  +42 ± 3  362 ± 9